Easiest reactions found, calculated (electronic energies, gas phase; products apart; closed-shell steps only; machine-learned potential)

**O=c1ccn(-c2ccccc2)cc1**
- C#C.O=C=C/C=N/c1ccccc1: barrier 96.3 ± 0.9 kcal/mol   ΔE 76.8 ± 0.9 kcal/mol  (retro-[4+2] cycloaddition)
- [O-]C1=C=C[N+](c2ccccc2)=CC1: barrier 107.9 ± 0.9 kcal/mol   ΔE 76.8 ± 0.9 kcal/mol  (hydrogen shift)
**S=C=N[C@H](Cl)[C@@]12C[C@@H]1S2**
- C=CC(=S)C(Cl)N=C=S: barrier 32.3 ± 0.7 kcal/mol   ΔE -22.8 ± 0.6 kcal/mol
- C=C(C=S)C(Cl)N=C=S: barrier 33.0 ± 0.7 kcal/mol   ΔE -24.5 ± 0.6 kcal/mol
- N#CS[C@H](Cl)[C@@]12C[C@@H]1S2: barrier 55.1 ± 2.1 kcal/mol   ΔE 5.6 ± 0.6 kcal/mol  ([1,3] shift of a group)
**CNC(C)(CC(C)=N)C(C)=O**
- C.CNC1(C)CC(C)=NC1=O: barrier 83.2 ± 0.8 kcal/mol   ΔE -3.2 ± 0.8 kcal/mol  (loss of methane)
- CNC(C)(/C=C(\C)N)C(C)=O: barrier 89.3 ± 0.8 kcal/mol   ΔE 4.1 ± 0.8 kcal/mol  ([1,3] hydrogen shift)
- CC#N.CNC(C)(C)C(C)=O: barrier 102.0 ± 0.8 kcal/mol   ΔE 4.4 ± 0.8 kcal/mol
**CCN(C=O)CC=O**
- CCN(C=O)/C=C/O: barrier 68.5 ± 0.6 kcal/mol   ΔE 7.5 ± 0.6 kcal/mol  ([1,3] hydrogen shift)
- CCN1COC(=O)C1: barrier 69.5 ± 0.6 kcal/mol   ΔE -2.3 ± 0.6 kcal/mol
- CCN1CCOC1=O: barrier 74.1 ± 0.6 kcal/mol   ΔE -16.4 ± 0.6 kcal/mol
- O=CN1CCC(O)C1: barrier 80.3 ± 0.6 kcal/mol   ΔE -7.6 ± 0.6 kcal/mol
**C=C1CCC(=O)P1C**
- C/P=C1/CCC(=O)C1: barrier 56.7 ± 0.6 kcal/mol   ΔE 1.6 ± 0.6 kcal/mol  ([1,3] shift of a group)
- C=C(CC=C=O)PC: barrier 71.1 ± 0.6 kcal/mol   ΔE 25.5 ± 0.6 kcal/mol
- C=PC(=C)CCC=O: barrier 74.1 ± 0.6 kcal/mol   ΔE 26.1 ± 0.6 kcal/mol
- C/P=C(\C)CC=C=O: barrier 79.1 ± 0.6 kcal/mol   ΔE 23.0 ± 0.6 kcal/mol
- C=P1=C(C)CCC1=O: barrier 80.0 ± 2.1 kcal/mol   ΔE 39.0 ± 0.6 kcal/mol  ([1,4] hydrogen shift)
- C=CC(=C)P(C)C=O: barrier 81.4 ± 0.6 kcal/mol   ΔE 21.9 ± 0.6 kcal/mol
- CP1C(=O)[C@H]2C[C@]21C: barrier 82.4 ± 2.1 kcal/mol   ΔE 18.2 ± 0.6 kcal/mol
**CP(O)C(P)S**
- C[PH]1(O)SC1P: barrier 27.3 ± 0.4 kcal/mol   ΔE 9.7 ± 0.4 kcal/mol
- CP(O)C1[PH3]S1: barrier 37.3 ± 0.4 kcal/mol   ΔE 24.8 ± 0.4 kcal/mol
- CP(O)C=P.S: barrier 59.1 ± 0.4 kcal/mol   ΔE 19.2 ± 0.4 kcal/mol  (loss of hydrogen sulfide)
- C.O=PC(P)S: barrier 69.4 ± 0.4 kcal/mol   ΔE 16.4 ± 0.4 kcal/mol  (loss of methane)
- CP=O.PCS: barrier 70.8 ± 0.4 kcal/mol   ΔE 23.8 ± 0.5 kcal/mol